Calculated relative energies of isomers, kcal/mol (gas phase, no zero-point energy; best shapes found; ±0.8 kcal/mol)

| isomer | energy |
|---|---|
| CN(C)COC1=CC(=O)OC1 | 0.0 |
| CN(C)COC(=O)/C=C\C=O | 7.9 |
| C#CCOC(=O)OCN(C)C | 27.0 |
| C=C=COC(=O)OCN(C)C | 30.5 |